Calculated reactions, lowest barriers found (gas phase, no zero-point energy; reactants and products apart; closed-shell steps only)

F[C@H]1C(Cl)[C@@H]1F.ONC(=S)Cl
1. F.FC(/C=C\Cl)O/N=C(\S)Cl; Ea = 38 ± 1 kcal/mol; energy change -23 ± 1 kcal/mol

* * *

C/C(O)=C(/O)F.S=C=C1C=CC1
1. CC(O)(C(=O)F)/C(S)=C1/C=CC1; Ea = 3 ± 1 kcal/mol; energy change -50 ± 1 kcal/mol  (addition)
2. CC(O)(C(=O)F)C1CC(=C=S)C1; Ea = 22 ± 1 kcal/mol; energy change -53 ± 1 kcal/mol  (addition)
3. CC(=O)C(O)(F)C1CC(=C=S)C1; Ea = 22 ± 1 kcal/mol; energy change -48 ± 1 kcal/mol  (addition)

* * *

C=CC[C@H]1[C@@H](C)[C@@H]1N
1. C=CCC(C=C)CN; Ea = 65 ± 1 kcal/mol; energy change -3 ± 1 kcal/mol
2. C[C@@H]1[C@@H]2C[C@@H](C2)[C@H]1N; Ea = 71 ± 2 kcal/mol; energy change -14 ± 1 kcal/mol
3. C=CC/C(=C\N)CC; Ea = 72 ± 2 kcal/mol; energy change -11 ± 1 kcal/mol
4. C=CC[C@H]1[C-](C)[C@@H]1[NH3+]; Ea = 76 ± 1 kcal/mol; energy change 74 ± 1 kcal/mol  ([1,3] hydrogen shift)
5. C[C@@H]1[C@@H]2CCCN[C@@H]12; Ea = 111 ± 1 kcal/mol; energy change 17 ± 1 kcal/mol

* * *

CCCCCS
1. C=CCCC.S; Ea = 74 ± 1 kcal/mol; energy change 21 ± 1 kcal/mol  (loss of hydrogen sulfide)
2. C=S.CCCC; Ea = 82 ± 1 kcal/mol; energy change 26 ± 1 kcal/mol
3. CCCCC=S.[H][H]; Ea = 84 ± 1 kcal/mol; energy change 34 ± 1 kcal/mol  (loss of hydrogen)
4. C=CCC.CS; Ea = 88 ± 2 kcal/mol; energy change 24 ± 1 kcal/mol  (loss of methanethiol)
5. C1CSC1.CC; Ea = 94 ± 2 kcal/mol; energy change 22 ± 1 kcal/mol  (loss of ethane)
6. C1CCCC1.S; Ea = 95 ± 2 kcal/mol; energy change 6 ± 1 kcal/mol  (loss of hydrogen sulfide)
7. C.C1CCSC1; Ea = 102 ± 2 kcal/mol; energy change 2 ± 1 kcal/mol  (loss of methane)

* * *

N=C1CC1(C=O)NN
1. N=C1CC(NN)=CO1; Ea = 29 ± 1 kcal/mol; energy change -30 ± 1 kcal/mol  ([1,3] shift of a group)
2. N#CCC(C=O)NN; Ea = 62 ± 1 kcal/mol; energy change -35 ± 1 kcal/mol

* * *

O=S(=O)(O)OCCCS
1. O=S(=O)([O-])[OH+]CCCS; Ea = 40 ± 1 kcal/mol; energy change 11 ± 1 kcal/mol  ([1,3] hydrogen shift)
2. C=CCOS(=O)(=O)O.S; Ea = 78 ± 1 kcal/mol; energy change 23 ± 1 kcal/mol  (loss of hydrogen sulfide)

* * *

CCCc1ccc(F)cc1
1. C=C.C=C1C=CC(F)=CC1; Ea = 77 ± 1 kcal/mol; energy change 58 ± 1 kcal/mol  (loss of ethylene)
2. FC1=CC2CCCC2=CC1; Ea = 103 ± 1 kcal/mol; energy change 18 ± 1 kcal/mol

* * *

C[C@](C=O)(N=S)[C@H](O)NN
1. C[C@]1(C=O)NSN(N)[C@H]1O; Ea = 29 ± 2 kcal/mol; energy change -20 ± 2 kcal/mol
2. C[C@@]1(N=S)[C@@H](O)NN[C@H]1O; Ea = 38 ± 2 kcal/mol; energy change -6 ± 2 kcal/mol

* * *

C=C(C)CCCc1cccs1
1. C=C(C)[C@H]1CC[C@@]12C=CCS2; Ea = 82 ± 1 kcal/mol; energy change 22 ± 1 kcal/mol
2. C=C(C)CCC=C=C/C=C\S; Ea = 96 ± 1 kcal/mol; energy change 49 ± 1 kcal/mol

* * *

CC(C)(C)C(=O)C(N)N
1. CC(C)(C)C(=O)C=N.N; Ea = 55 ± 1 kcal/mol; energy change 15 ± 1 kcal/mol  (loss of ammonia)
2. CC(C)(C)[C@]1(O)N[C@H]1N; Ea = 61 ± 1 kcal/mol; energy change 19 ± 1 kcal/mol
3. CC1(C)CC1(O)C(N)N; Ea = 84 ± 1 kcal/mol; energy change 18 ± 1 kcal/mol

* * *

CC#CCCCC(=O)OC
1. COC1CCC=C=C(C)O1; Ea = 76 ± 1 kcal/mol; energy change 33 ± 1 kcal/mol
2. C.CC#CC1CCC(=O)O1; Ea = 96 ± 1 kcal/mol; energy change 4 ± 1 kcal/mol  (loss of methane)
3. C/C=C1/CCC=C(OC)O1; Ea = 99 ± 1 kcal/mol; energy change 2 ± 1 kcal/mol
4. C=O.CC#CCCC[C]O; Ea = 108 ± 1 kcal/mol; energy change 91 ± 1 kcal/mol  (loss of formaldehyde)

* * *

C[C@H]1[C@@H](N)CO[C@@]1(C)N
1. CC(=N)[C@@H](C)[C@@H](N)CO; Ea = 56 ± 1 kcal/mol; energy change 9 ± 1 kcal/mol